Calculated reactions (gas phase, no zero-point energy)

# CO[C@@](C)(N)[C@@H]1C[C@@H]1Cl
1. CC(=N)[C@@H]1C[C@@H]1Cl.CO; barrier 52 ± 1 kcal/mol
2. COC(C)(N)/C(C)=C\Cl; barrier 70 ± 1 kcal/mol
3. C=C(Cl)CC(C)(N)OC; barrier 72 ± 1 kcal/mol
4. C=C(CCl)C(C)(N)OC; barrier 74 ± 1 kcal/mol
5. COC(C)(N)/C=C(/C)Cl; barrier 76 ± 1 kcal/mol
6. COC(C)(N)C1C=C1.Cl; barrier 78 ± 1 kcal/mol

# N#COC1=C[C@@H]2C[C@H]12
1. N#COC1=CCC=C1; barrier 31 ± 2 kcal/mol
2. C=C1C=C(OC#N)C1; barrier 65 ± 2 kcal/mol
3. C=C1C=CC1OC#N; barrier 68 ± 1 kcal/mol